[1,3] hydrogen shift, calculated (electronic energies, gas phase; closed-shell steps only; machine-learned potential, ±2 kJ/mol)

barrier, reaction energy in kJ/mol
C=CC(SC#N)S(C)(=O)=O → C=CC(SC#N)=S(C)(=O)O: 231, 142
CONCC(Cl)CN → CONC[C-](Cl)C[NH3+]: 276, 253
NC1=C=NCCC1=O → N=C1C=NCCC1=O: 169, -147
COC(=O)C(O)/C=C/S(C)(=O)=O → CO/C(O)=C(O)/C=C/S(C)(=O)=O: 320, 93
CC(=S)NC1(C)CN1 → C/C([S-])=N/C1(C)C[NH2+]1: 178, 66
CC(C)C=[N+](C)C → C=[N+](C)CC(C)C: 354, 26